[1,5] hydrogen shift, calculated (gas phase, no zero-point energy; closed-shell steps only)

(reaction energy, barrier; kcal/mol)
- C=C/N=C(\O)C(=S)OCCF → C/C=N\C(=O)C(=S)OCCF: -9 ± 1, 26 ± 1
- CC/C(C)=C\C(=C=N)CF → C/C=C(C)/C=C(\C=N)CF: -8 ± 1, 31 ± 1
- N=CC1=CCC(C(O)Cl)=N1 → N=CC1=NC(C(O)Cl)=CC1: 3 ± 1, 33 ± 1
- CC1CC/C1=N\C(=O)F → CC1CC=C1/N=C(\O)F: 18 ± 1, 38 ± 1
- ClC1=CC=C=C1 → ClC1=CC#CC1: 10 ± 2, 49 ± 2
- C=C=C(BC)C(=C)CC → C#C/C(BC)=C(\C)CC: 0 ± 1, 51 ± 1
- CC1CC=C(F)C(F)=N1 → CC1C=CC(F)=C(F)N1: 11 ± 1, 53 ± 1
- C=C1C(C)=CC/C1=C(/C)Cl → CC1=C(C)/C(=C(\C)Cl)C=C1: -2 ± 1, 80 ± 1
- N=C=C/N=C/N → N#C/C=N/CN: -11 ± 1, 83 ± 1
- O=C1C=CCC(Br)C1 → OC1=CC=CC(Br)C1: 9 ± 1, 86 ± 1